Computed reactant, transition state and product (gas phase, electronic energies; machine-learned potential, ±0.7 kcal/mol)

N#C[C@@]12ON[C@@H]1[C@]2(Cl)NO → N#CC1=C(NO)C(Cl)NO1

Start (Å)
N -2.9 2.1 -0.2
C -2.0 1.4 0.1
C -1.0 0.5 0.5
O -0.7 0.3 1.8
N -0.4 -1.2 1.6
C -0.6 -1.0 0.1
C 0.2 0.2 -0.4
Cl -0.1 0.4 -2.1
N 1.5 0.3 0.0
O 2.4 -0.5 -0.6
H 0.6 -1.2 1.7
H -1.1 -1.7 -0.5
H 1.8 1.3 -0.1
H 2.3 -0.4 -1.6

Saddle point (Å), 13.9 kcal/mol above the start
N -2.5 2.6 0.0
C -1.8 1.7 0.3
C -0.9 0.6 0.5
O -0.8 0.2 1.8
N -0.5 -1.2 1.5
C -0.4 -1.2 0.1
C 0.1 0.1 -0.4
Cl -0.3 0.3 -2.1
N 1.4 0.4 -0.1
O 2.4 -0.4 -0.8
H 0.3 -1.5 2.0
H -0.5 -2.1 -0.4
H 1.6 1.4 -0.3
H 2.1 -0.2 -1.8

Product (Å), -36.2 kcal/mol from the start
N -0.8 3.2 1.5
C -0.7 2.1 1.2
C -0.6 0.7 0.9
O -1.5 -0.2 1.3
N -0.9 -1.5 1.0
C -0.1 -1.3 -0.1
C 0.4 0.1 0.1
Cl -0.9 -1.4 -1.7
N 1.6 0.7 -0.4
O 1.9 0.2 -1.6
H -1.7 -2.0 0.8
H 0.7 -2.0 -0.1
H 1.6 1.7 -0.4
H 1.1 0.3 -2.2

Bond lengths, start to saddle to product (Å; atoms in order): C3-C6 1.51, 1.94, 2.26; C7-Cl8 1.77, 1.80, 2.72; C6-Cl8 2.72, 2.70, 1.87